Computed reactions and their energies (gas phase, electronic energies; products apart; ±0.7 kcal/mol)

Reactions of CC/C(CC(C)S)=C(\C)O
1. C=C(CC)C(C)O.CC=S; ΔE = +30.8 kcal/mol
2. C=C(CC)C(C)=O.CCS; ΔE = +13.7 kcal/mol
3. CC[C@@H](C[C@H](C)S)C(C)=O; ΔE = -8.7 kcal/mol  ([1,3] hydrogen shift)
4. C=CC/C(CC)=C(/C)O.S; ΔE = +24.3 kcal/mol  (loss of hydrogen sulfide)
5. CC/C(C)=C(\C)O.CC=S; ΔE = +25.1 kcal/mol
6. CC/C(=C(\C)O)C(C)CS; ΔE = +4.5 kcal/mol
7. C.CCC(=C=O)CC(C)S; ΔE = +18.2 kcal/mol  (loss of methane)
8. C.CC/C(CC=S)=C(\C)O; ΔE = +20.2 kcal/mol  (loss of methane)